Lowest calculated barriers found (gas phase, no zero-point energy; products apart)

OB1C=NC(F)(S)O1

| product | barrier (kcal/mol) | reaction energy (kcal/mol) |
|---|---|---|
| OB1C=[NH+]C(F)([S-])O1 | 33.6 ± 0.6 | 19.8 ± 0.6 |
| O[B-]1(F)C=NC(=[SH+])O1 | 38.3 ± 0.6 | -13.0 ± 0.6 |
| OB(O)/C=N\C(F)=S | 45.3 ± 0.6 | 4.0 ± 0.6 |
| F.OB1C=NC(=S)O1 | 49.4 ± 0.6 | 9.7 ± 0.6 |
| OB1CN2SC2(F)O1 | 66.7 ± 2.1 | 19.1 ± 0.6 |